[1,5] shift of a group: 10 computed examples (gas phase, electronic energies; closed-shell steps only)

(reaction energy, barrier; kJ/mol)
FC1=C(Cl)C#CCCC1 → C=C(F)C(Cl)=C=C1CC1: 48 ± 3, 235 ± 9
C=CC1=CN1OC → COC/C=C1C=N/1: -149 ± 2, 143 ± 2
C[C@H]1C[C@]2(CO)C=CC(=C2)O1 → C[C@H]1C[C@@H]2C(CO)=CC=C2O1: -240 ± 2, 81 ± 2
C=N/C=C(/C)C1(Br)CO1 → CC(/C=N\CBr)=C1\CO1: 42 ± 3, 128 ± 3
C=N/C=C(/C)C1(Br)CO1 → CC1=C(Br)OCCN=C1: -92 ± 3, 232 ± 9
CCC1N=CN=C1N=O → CCC1(N=O)C=NC=N1: 5 ± 9, 157 ± 9
CC(C)(C)[N+]#CC=O → COC=C=[N+]=C(C)C: 57 ± 2, 354 ± 9
CC1CC=C(F)C(F)=N1 → CC1CC=NC(F)=C1F: 28 ± 3, 288 ± 3
CC/C=C(/C)C(=N)CO → C=C/C(C)=C(/CO)NC: 43 ± 3, 306 ± 3
C=C(O)C(C)=C1CC1 → C=C1CCC(O)=C1C: -152 ± 1, 182 ± 2